Loss of hydrogen sulfide, calculated (gas phase, electronic energies; reactants and products apart; closed-shell steps only; machine-learned potential, ±0.6 kcal/mol)

(reaction energy; kcal/mol)
C[C@@H]1CCO[SiH2][C@H]1S>>CC1=C[SiH2]OCC1.S  17.0
C/C(=C\C(C)S)CN>>C=C(/C=C\C)CN.S  22.1
CC1(S)C[SiH2]NO1>>CC1=C[SiH2]NO1.S  15.0
CNC(CS)C(C)C>>C=C(NC)C(C)C.S  12.3
CC[C@@H]1CC[C@@]1(C)S>>CCC1CC=C1C.S  24.2
CC(C(=O)S)N(C)C#N>>CC(=C=O)N(C)C#N.S  37.2
C[C@@H]1CO[C@@](O)(S)[C@H](C)C1>>C[C@@H]1COC(=O)[C@H](C)C1.S  1.9
CCNC(O)(O)S>>CCNC(=O)O.S  -15.6
CCC(CC)C(C)(O)S>>CCC(CC)C(C)=O.S  4.2
NOC1CNC1.O=CNC(=S)S>>NOC1CNC1.O=CN=C=S.S  18.7
O[C@@]1(F)C[C@H]1PS>>OC1(F)CC1=P.S  45.2
C/C(=C\C(C)S)CN>>C=C(/C=C/C)CN.S  17.7